Lowest calculated barriers found (gas phase, electronic energies; relative to the pair in contact; products in contact; from a machine-learned potential, ±0.6 kcal/mol)

**CC(=O)CC(C)Cl.C[S-]**

| product | barrier (kcal/mol) | reaction energy (kcal/mol) | kind |
|---|---|---|---|
| C=C([O-])CC(C)Cl.CS | 13.5 | 9.2 | hydrogen transfer between molecules |
| CSC(C)CC(C)=O.[Cl-] | 16.6 | -26.6 | substitution at carbon |
| CSO[C-](C)CC(C)Cl | 68.5 | 62.5 | addition |